Calculated reaction path (electronic energies, gas phase; ±3 kJ/mol)

C[C@@H]1NN[C@H]2CCN2O1 → C=CNNC(C)ON=C

Reactant (Å):
C 1.19 -0.54 2.27
C 0.34 0.44 1.49
N -1.04 -0.07 1.38
N -1.63 0.32 0.14
C -0.95 -0.49 -0.83
C -0.81 0.10 -2.24
C 0.72 0.00 -2.04
N 0.57 -0.49 -0.63
O 0.83 0.68 0.19
H 1.26 -1.47 1.72
H 2.19 -0.13 2.43
H 0.73 -0.74 3.24
H 0.37 1.43 1.95
H -1.62 0.28 2.13
H -1.40 1.29 -0.05
H -1.30 -1.51 -0.76
H -1.19 1.11 -2.33
H -1.22 -0.51 -3.04
H 1.26 0.94 -2.07
H 1.23 -0.74 -2.64

Transition state (Å), 229 kJ/mol above it:
C 1.17 -0.60 2.26
C 0.40 0.44 1.49
N -1.04 -0.08 1.32
N -1.50 0.37 0.08
C -1.28 -0.41 -0.94
C -0.96 0.11 -2.23
C 0.79 -0.06 -1.86
N 1.08 -0.47 -0.56
O 0.92 0.79 0.26
H 1.25 -1.50 1.66
H 2.16 -0.22 2.49
H 0.66 -0.82 3.20
H 0.35 1.39 2.05
H -1.63 0.34 2.03
H -1.44 1.36 -0.11
H -1.22 -1.46 -0.71
H -1.20 1.16 -2.36
H -1.24 -0.50 -3.07
H 1.17 0.92 -2.17
H 1.09 -0.85 -2.54

Product (Å), at -8 kJ/mol:
C 1.20 -0.20 2.31
C 0.39 0.38 1.18
N -0.83 -0.38 1.02
N -1.81 0.25 0.22
C -1.74 -0.07 -1.14
C -2.13 0.73 -2.13
C 2.03 -0.82 -1.58
N 1.58 -0.84 -0.40
O 1.09 0.43 -0.06
H 1.38 -1.26 2.14
H 2.16 0.31 2.38
H 0.68 -0.07 3.26
H 0.19 1.44 1.35
H -1.24 -0.60 1.92
H -1.89 1.24 0.39
H -1.39 -1.08 -1.31
H -2.47 1.74 -1.94
H -2.13 0.37 -3.15
H 2.00 0.06 -2.21
H 2.46 -1.75 -1.95

Bond lengths, start to saddle to product (Å; atoms in order): C5-N8 1.53, 2.38, 3.49; C6-C7 1.54, 1.80, 4.48


C/C(=C/CS)C(O)(F)F → C/C(=C/CS)C(=O)F.F (loss of hydrogen fluoride)

Reactant (Å):
C -1.78 1.00 -0.53
C -0.55 0.20 -0.21
C -0.52 -0.72 0.76
C 0.64 -1.55 1.18
S 1.19 -1.11 2.86
C 0.68 0.49 -1.03
O 0.45 1.51 -1.90
F 1.09 -0.61 -1.72
F 1.75 0.80 -0.23
H -2.60 0.69 0.13
H -1.61 2.06 -0.39
H -2.09 0.86 -1.56
H -1.43 -0.87 1.34
H 1.48 -1.50 0.50
H 0.34 -2.60 1.27
H 1.55 0.14 2.56
H 1.26 1.65 -2.40

Transition state (Å), 172 kJ/mol above it:
C -1.82 1.02 -0.51
C -0.55 0.33 -0.11
C -0.50 -0.69 0.75
C 0.69 -1.51 1.12
S 1.25 -1.13 2.81
C 0.66 0.84 -0.78
O 0.63 1.66 -1.75
F 1.14 -0.44 -2.04
F 1.76 0.83 -0.05
H -2.65 0.63 0.08
H -1.75 2.10 -0.35
H -2.02 0.86 -1.56
H -1.43 -0.98 1.22
H 1.50 -1.42 0.42
H 0.39 -2.56 1.17
H 1.61 0.13 2.55
H 0.98 0.77 -2.39

Product (Å), at -19 kJ/mol:
C -1.91 0.84 -0.44
C -0.67 0.11 -0.03
C -0.63 -0.67 1.06
C 0.47 -1.51 1.62
S 1.12 -0.75 3.14
C 0.47 0.33 -0.94
O 0.41 0.88 -1.99
F 2.48 1.48 -3.64
F 1.66 -0.10 -0.49
H -2.71 0.67 0.28
H -1.73 1.91 -0.53
H -2.25 0.50 -1.42
H -1.55 -0.71 1.64
H 1.28 -1.70 0.93
H 0.06 -2.46 1.96
H 1.63 0.34 2.55
H 1.77 1.26 -3.08

Changing bonds at start, saddle and product (Å; atoms numbered as listed): C6-F8 1.37, 1.86, 3.56; O7-H17 0.96, 1.14, 1.79; F8-H17 2.37, 1.27, 0.93